Lowest calculated barriers found (electronic energies, gas phase; products apart)

Reactions of N[C@@H]1CO[C@@]2(O)C[C@@H]12

| product | reaction energy (kcal/mol) | barrier (kcal/mol) | kind |
|---|---|---|---|
| C[C@@H]1C(=O)OC[C@H]1N | -41.2 ± 0.6 | 47.3 ± 0.6 |  |
| N[C@H](CO)[C@@H]1CC1=O | 10.8 ± 0.6 | 47.4 ± 0.6 |  |
| NC1CCC(=O)OC1 | -37.3 ± 0.6 | 67.6 ± 0.6 |  |

Reactions of C=C=C(CC)C1=CC1

| product | reaction energy (kcal/mol) | barrier (kcal/mol) | kind |
|---|---|---|---|
| C=CC1=C(CC)C1=C | -14.5 ± 0.3 | 40.8 ± 2.0 |  |
| C=C.CC#CC1=CC1 | 26.1 ± 0.3 | 57.3 ± 0.4 | loss of ethylene |
| C=CC(CC)=C1C=C1 | -6.7 ± 0.3 | 57.3 ± 0.3 | [1,5] hydrogen shift |

Reactions of C=C(OC)/C(=C/F)NC

| product | reaction energy (kcal/mol) | barrier (kcal/mol) | kind |
|---|---|---|---|
| C=[NH+][C-](CF)C(=C)OC | 18.1 ± 0.6 | 53.1 ± 0.6 | [1,4] hydrogen shift |

Reactions of N[C@@H]1[C@@H](F)[C@]1(O)CO

| product | reaction energy (kcal/mol) | barrier (kcal/mol) | kind |
|---|---|---|---|
| N=CC(O)(CO)CF | -15.2 ± 0.6 | 48.8 ± 0.6 |  |